Calculated relative energies of isomers, kcal/mol (gas phase, no zero-point energy; best shapes found; ±0.7 kcal/mol)

| isomer | energy |
|---|---|
| CCC1(C)OCC(=O)C1=N | 0.0 |
| CC1(C)COCC(=O)C1=N | 0.3 |
| CCC(C)(C#N)OCC=O | 7.5 |
| C/C=C(/C)C(=N)C(=O)CO | 9.5 |
| CC12CCNC1=C(O)CO2 | 11.6 |
| C=C(CC)C(=N)C(=O)CO | 12.0 |
| CCC1(C)OC=C([O-])C1=[NH2+] | 13.9 |